Reactions found by calculation (gas phase, no zero-point energy; relative to separate molecules; from a machine-learned potential, ±0.7 kcal/mol)

C=C(C(/N=C/N)=N\[C:2]#[CH:1])[SH:3]>>C=c1c(/N=C/N)n[c:2](=[CH2:1])[s:3]1
broken S3-H4; formed C1-H4, C2-S3
Ea = 29.0 kcal/mol, ΔE -47.5 kcal/mol

N/C=N/C(=N/C#[CH:1])C(S)=[CH2:2]>>N/C=N/C1=C(S)[CH2:2][CH:1]=C=N1
formed C1-C2
Ea = 32.0 kcal/mol, ΔE +2.5 kcal/mol

* * *

CC(=O)OC/C=[NH+:1]/C[NH2:2]>>CC(=O)OC/C=[N:1]/C[NH3+:2]
broken N1-H3; formed H3-N2
Ea = 34.1 kcal/mol, ΔE +10.2 kcal/mol

NC/[NH+]=C/COC([CH3:1])=[O:2]>>NC/[NH+]=C/COC(=[CH2:1])[OH:2]
broken C1-H3; formed O2-H3
Ea = 88.2 kcal/mol, ΔE +25.1 kcal/mol

* * *

N#C[C:3]1=[C:4](S)C1.S/[N:2]=C(/Cl)[NH2:1]>>N#C[C@@:3]1([N:2](S)C(Cl)=[NH:1])C[C@H:4]1S
broken N1-H5; formed N2-C3, H5-C4
Ea = 33.9 kcal/mol, ΔE -35.6 kcal/mol

* * *

C[C:2](B(N)S)=[CH2:1].Cln1osc(=[O:3])c1=[S:4]>>C[C:2]1(B(N)S)[CH2:1][S:4]C2=C(SON2Cl)[O:3]1
formed C1-S4, C2-O3
Ea = 8.4 kcal/mol, ΔE -21.8 kcal/mol

C=C(C)B(N)[SH:1].O=c1son(Cl)[c:2]1=[S:3]>>C=C(C)B(N)[S:1][S:3][CH:2]1C(=O)SON1Cl
broken S1-H4; formed S1-S3, H4-C2
Ea = 38.3 kcal/mol, ΔE -25.2 kcal/mol